Hydrogen transfer between molecules, calculated (gas phase, no zero-point energy; relative to separate molecules; machine-learned potential)

(barrier; kJ/mol)
CC(=O)Nc1ccc(N)cc1.O=[O+][O-] | CC(=O)NC1=C=CC(=[NH2+])C=C1.[O-]OO | 143 ± 9
Br.CC(=O)Nc1cccs1 | CC(=O)/[NH+]=C1/CC=CS1.[Br-] | 38 ± 3
CC(=O)NC(=O)O.c1cc[nH]c1 | C1=C[NH+]=CC1.CC(=O)NC(=O)[O-] | 118 ± 4
C#CC=C(N)N.CP1COC1=S | C=C=CC(N)=[NH2+].C=P1=C([S-])OC1 | 209 ± 4
N=C(F)CF.OC1=CN=C=C1 | OC1C=C=[N+]=C1.[NH-]/C(F)=C\F | 164 ± 9
Br.CC(=O)NC(C)=O | CC(=O)/[NH+]=C(/C)O.[Br-] | 62 ± 2
CC(=O)NS(C)=O.CNC | C/C([O-])=N/S(C)=O.C[NH2+]C | 128 ± 3
CC(=O)NNC(C)=O.CN | CC(=O)N/N=C(/C)[O-].C[NH3+] | 39 ± 3
CC(=O)Nc1ccc(N)cc1.O=[O+][O-] | CC(=O)N=C1C=CC(=[NH2+])C=C1.[O-]OO | 40 ± 9
CC(=O)Nc1ccc(N)cc1.O=[O+][O-] | CC(=O)[NH+]=C1C=CC(=N)C=C1.[O-]OO | 39 ± 9